Isomers, calculated energies in kcal/mol (gas phase, no zero-point energy; best shapes found; machine-learned potential)

FC(F)/C=N\Cc1ccc(Cl)cc1  0.0
FC(F)[C@H]1N=C[C@H]2C=CC(Cl)=C[C@H]21  7.0 ± 0.9
FC1(F)C=NCC2=CC1C(Cl)=CC2  41.8 ± 0.9

O=NCC1CCCC1=O  0.0
O=C1CCCC12CN2O  6.8 ± 0.6
O=NCC1=C(O)CCC1  8.8 ± 0.6
C=C1CCCC1(O)N=O  9.0 ± 0.6
CCCC(=C=O)CN=O  23.1 ± 0.6

CC/N=C/C=C\SC  0.0
C=C1C(SC)N1CC  27.7 ± 0.6
CCN1C/C1=C\SC  28.4 ± 0.6

CC(C)(C)C1C=COC=C1  0.0
CC1(C)C[C@H]2COC=C[C@H]21  5.0 ± 0.4
C=C/C(=C\C=O)C(C)(C)C  5.9 ± 0.4
C=CC(C=C=O)C(C)(C)C  10.0 ± 0.4

CS(=O)(=O)C/N=C\ON=O  0.0
CS(=O)(=O)C/N=C\[N+](=O)[O-]  11.6 ± 0.7
CS(=O)([O-])=C/N=C\[N+](=O)O  18.8 ± 0.7

CC(C)=NC(=N)Br  0.0
CC(C)=C(Br)N=N  30.0 ± 0.5
CC1(C)NN=C1Br  33.7 ± 0.5
CC1(C)N=C1NBr  46.5 ± 0.5
CC(C)=NN[C]Br  52.9 ± 0.5
CC1(C)N2NC21Br  59.2 ± 0.5